Calculated start, saddle point and product (gas phase, electronic energies; from a machine-learned potential, ±0.02 eV)

C=NC[C@@H]1C[C@@H]1NC → CN1CNC[C@@H]2C[C@@H]21

Start (Å)
C -0.652 -0.479 -2.694
N -0.170 0.300 -1.818
C -1.128 1.033 -1.001
C -0.713 1.190 0.443
C 0.729 1.392 0.841
C -0.021 0.145 1.259
N 0.299 -1.153 0.739
C 1.448 -1.724 1.429
H 0.024 -1.028 -3.341
H -1.725 -0.630 -2.831
H -1.198 2.036 -1.432
H -2.123 0.577 -1.059
H -1.433 1.781 0.995
H 0.966 2.150 1.572
H 1.454 1.258 0.050
H -0.322 0.099 2.298
H 0.512 -1.068 -0.245
H 1.690 -2.693 0.995
H 1.196 -1.880 2.478
H 2.339 -1.085 1.389

Saddle point (Å), 1.89 eV above the start
C -0.468 -0.979 -1.135
N -0.041 0.161 -1.865
C -0.703 1.333 -1.302
C -0.640 1.428 0.228
C 0.659 1.544 0.984
C -0.086 0.241 0.963
N 0.459 -0.794 0.089
C 1.024 -1.940 0.796
H -0.170 -1.917 -1.604
H -1.511 -1.024 -0.797
H -0.265 2.229 -1.742
H -1.772 1.340 -1.566
H -1.487 1.902 0.706
H 0.664 2.115 1.900
H 1.572 1.579 0.407
H -0.564 -0.138 1.857
H 0.998 -0.177 -0.769
H 1.454 -2.625 0.070
H 0.251 -2.457 1.366
H 1.799 -1.597 1.477

Product (Å), -0.59 eV from the start
C -0.099 -0.955 -1.073
N 0.031 0.258 -1.843
C -0.693 1.359 -1.210
C -0.541 1.426 0.294
C 0.800 1.549 0.966
C 0.057 0.242 1.009
N 0.571 -0.853 0.217
C 0.545 -2.104 0.946
H 0.353 -1.785 -1.617
H -1.176 -1.162 -0.961
H -0.375 2.292 -1.677
H -1.753 1.227 -1.440
H -1.363 1.910 0.805
H 0.869 2.152 1.858
H 1.677 1.546 0.333
H -0.398 -0.051 1.949
H 1.015 0.486 -1.910
H 1.002 -2.886 0.341
H -0.473 -2.425 1.213
H 1.122 -2.003 1.864

Bond lengths, start to saddle to product (Å; atoms in order): N7–H17 1.01, 1.19, 2.55; C1–N7 3.63, 1.55, 1.46; N2–H17 2.19, 1.55, 1.01